Loss of carbon monoxide, calculated barrier and reaction energy (gas phase, electronic energies; products apart; closed-shell steps only; machine-learned potential)

barrier, reaction energy in kcal/mol
O=C1[SiH2]CC1=C=CCl>>ClC=C=C1C[SiH2]1.[C-]#[O+]  40.4 ± 0.6  +16.9 ± 0.6
C=C(CCl)OC=O>>CC(=O)CCl.[C-]#[O+]  44.0 ± 0.5  -5.0 ± 0.5
CBC(=O)OCC>>CBOCC.[C-]#[O+]  10.6 ± 0.5  -22.1 ± 0.5
O=C=C1CCC1O>>O[C@@H]1[C@H]2C[C@@H]12.[C-]#[O+]  79.0 ± 0.3  +18.6 ± 0.3
CC(=O)C(=O)N=O>>CC(=O)N=O.[C-]#[O+]  56.3 ± 2.1  -3.8 ± 2.1
NC1=CN=NC1(F)C=O>>Nc1cn[nH]c1F.[C-]#[O+]  61.2 ± 0.6  -20.6 ± 0.6